Isomers by computed energy, kJ/mol (gas phase, no zero-point energy; best shapes found)

| isomer | energy |
|---|---|
| CC(=O)N/C=C/OC(F)(F)F | 0 |
| C[C@H]1N=C[C@@H](OC(F)(F)F)O1 | 21 ± 3 |
| CC(=O)/N=C/COC(F)(F)F | 26 ± 3 |
| CC(=O)/N=C\COC(F)(F)F | 30 ± 3 |
| C/C(O)=N\C=C\OC(F)(F)F | 40 ± 3 |

| isomer | energy |
|---|---|
| CC/C=P/O | 0 |
| C=CCPO | 13 ± 1 |
| C/C=C\PO | 22 ± 1 |
| CC/C=[PH+]/[O-] | 42 ± 2 |
| OPC1CC1 | 46 ± 1 |

| isomer | energy |
|---|---|
| CN[C@H]1NCO[C@]1(C)N | 0 |
| C/N=C/NCOC(C)N | 12 ± 3 |
| C=N[C@H](NC)[C@@](C)(N)O | 21 ± 3 |
| CNC(NCO)C(C)=N | 27 ± 3 |
| C/N=C/C(C)(N)OCN | 30 ± 3 |

| isomer | energy |
|---|---|
| NCCCC(N)=O | 0 |
| NC1(O)CCCN1 | 44 ± 2 |
| NC1(N)CCCO1 | 53 ± 2 |
| N=C(O)CCCN | 56 ± 2 |
| NCC/C=C(/N)O | 84 ± 2 |